Calculated relative energies of isomers, kcal/mol (electronic energies, gas phase; best shapes found; ±0.6 kcal/mol)

C[Si](C)(C)C1C(=N)CCC1=O < C[Si](C)(C)/C=C(\O)CCC#N < [C-]#[N+]C(C)/C(O)=C/[Si](C)(C)C
0, 12, 35

---

COC(=O)/C=C(\O)CC(=O)O < COC(=O)[C@H]1OC(=O)C[C@@H]1O < COC(=O)C1C(=O)CC1(O)O
0, 10, 29

---

CC[C@H]1NSC[C@@H]1O < CCC1NSCCO1 < CC/C=N/SCCO
0, 1, 9

---

C[C@H]1NCC(=N)[C@H]1C ≈ C[C@H]1[C@@H](C)N=C[C@H]1N < C/C=C(\N)C/N=C/C < C[C@H]1[C@@H](C)N2C[C@]12N < CC1C(C)C2(N)[CH-][NH+]12
0, 0, 10, 30, 74

---

C=C1CCC(=O)C1CC#N < C#CCC/C(O)=C\CC#N < C#CCCC(=O)C1CC1=N
0, 40, 66

---

CC/C(C)=C(\C)[SiH](C)O < CC/C(CO)=C(\C)[SiH2]C < CC[C@]1([C@H](C)[SiH2]C)CO1
0, 45, 52